Isomers, calculated energies in kcal/mol (gas phase, no zero-point energy; best shapes found; from a machine-learned potential, ±0.3 kcal/mol)

CCOCCC(O)O < CCOCC(O)CO < CCOC(CO)CO
0.0, 6.0, 8.1